Computed reactions, easiest found (gas phase, electronic energies; reactants and products apart; closed-shell steps only)

product, barrier, reaction energy (kcal/mol)

Start: C[C@@H]1C[C@H](N)[C@@H](C)O1
C=CC[C@H](N)[C@@H](C)O	67 ± 1	+13 ± 1
C=C[C@@H](N)C[C@@H](C)O	69 ± 1	+11 ± 1
C/C=C/[C@H](N)[C@@H](C)O	83 ± 1	+9 ± 1
C/C=C(\N)CC(C)O	88 ± 1	+4 ± 1
CCOC(C)CC=N	99 ± 1	+16 ± 1
CC(C)OC(C)C=N	101 ± 1	+13 ± 1
C=CO[C@H](C)[C@H](C)N	113 ± 1	+17 ± 1


Start: CCC[C@@H]1C[C@@]1(C)CC
CCC/C(C)=C(\C)CC	71 ± 1	-6 ± 1
C=C(CC)C(C)CCC	78 ± 1	-4 ± 1
CC/C=C/C(C)(C)CC	80 ± 2	-7 ± 1


Start: CCOC(C)/C=C(\F)CC#N
CCOC(C)C=C=CC#N.F	74 ± 1	+25 ± 1
C/C=C\C(F)=C/C#N.CCO	75 ± 1	+14 ± 1


Start: CN1CC1(C)O.CN1CCB1O
CNB(O)CCN(C)CC(C)=O	73 ± 1	-46 ± 1